Easiest reactions found, calculated (electronic energies, gas phase; reactants and products apart; closed-shell steps only; machine-learned potential)

{"reactant": "C#CC(C#C)=NC(C)N", "reactions_kcal_mol": [{"product": "C#CC1=C=C[NH2+]C(C)[N-]1", "reaction_energy": 30.4, "barrier": 32.5, "error": 0.7, "type": "ring closure (ring of 6)"}, {"product": "C#CC(=C=C)/N=C(\\C)N", "reaction_energy": -13.2, "barrier": 38.9, "error": 0.6, "type": "[1,5] hydrogen shift"}, {"product": "C#CC(C#C)=NC=C.N", "reaction_energy": 16.9, "barrier": 72.3, "error": 0.6, "type": "loss of ammonia"}]}

{"reactant": "CC[C@H](N)[C@](O)(C=O)COC", "reactions_kcal_mol": [{"product": "CC[C@H](N)[C@]1(COC)O[C@H]1O", "reaction_energy": 15.7, "barrier": 56.6, "error": 0.8}, {"product": "CCCN.COCC(O)=C=O", "reaction_energy": 37.7, "barrier": 63.4, "error": 0.8}, {"product": "CCC(N)/C(C=O)=C\\OC.O", "reaction_energy": 8.3, "barrier": 77.7, "error": 0.8, "type": "loss of water"}]}

{"reactant": "C#CN(N)CC(Cl)CC", "reactions_kcal_mol": [{"product": "C=C(Cl)CC.C=C=NN", "reaction_energy": 2.9, "barrier": 50.0, "error": 0.6}, {"product": "CCC1(Cl)C[C]N(N)C1", "reaction_energy": -13.9, "barrier": 54.8, "error": 0.7}, {"product": "C#C[N-][NH3+].C=C(Cl)CC", "reaction_energy": 48.1, "barrier": 57.2, "error": 0.6}, {"product": "C=[C-][N+](=N)CC(Cl)CC", "reaction_energy": 11.4, "barrier": 59.5, "error": 0.6, "type": "[1,4] hydrogen shift"}, {"product": "C#C/N=C\\C(Cl)CC.N", "reaction_energy": -12.2, "barrier": 73.0, "error": 0.7, "type": "loss of ammonia"}, {"product": "C=C1[C@H](C)[C@@H](Cl)CN1N", "reaction_energy": -41.7, "barrier": 79.1, "error": 0.6}]}

{"reactant": "C=CC1(Cl)C=C=CCC1", "reactions_kcal_mol": [{"product": "C#CC1CC=C(Cl)CC1", "reaction_energy": -30.7, "barrier": 29.1, "error": 0.6, "type": "[3,3] sigmatropic shift"}]}

{"reactant": "NC1=CN=C=C1.O=C1S/C1=N/S", "reactions_kcal_mol": [{"product": "Nc1c[n-]c(C2(N=[SH+])SC2=O)c1", "reaction_energy": -63.5, "barrier": 1.9, "error": 2.2, "type": "addition"}, {"product": "NC1=CC#[N+]C1C(=O)/C([S-])=N\\S", "reaction_energy": -38.2, "barrier": 2.0, "error": 2.2}, {"product": "OC1(NC2=CN=C=C2)S/C1=N/S", "reaction_energy": -9.7, "barrier": 34.8, "error": 2.2, "type": "addition"}]}

{"reactant": "CCC/N=N\\C#CF", "reactions_kcal_mol": [{"product": "CC/C=N/N=C=CF", "reaction_energy": -31.7, "barrier": 35.7, "error": 0.6, "type": "[1,5] hydrogen shift"}, {"product": "CC/C=N/N=C/[C]F", "reaction_energy": 5.6, "barrier": 37.6, "error": 0.6, "type": "[1,4] hydrogen shift"}, {"product": "CC/C=N\\N=C=CF", "reaction_energy": -30.6, "barrier": 38.1, "error": 0.6, "type": "[1,5] hydrogen shift"}, {"product": "C#CF.CCC=[N+]=[N-]", "reaction_energy": 6.2, "barrier": 39.4, "error": 0.6}, {"product": "C=NN=C=C(F)CC", "reaction_energy": -31.6, "barrier": 64.1, "error": 0.6, "type": "[1,5] shift of a group"}]}

{"reactant": "[BH3-][N+]#C/C=C/CC#N", "reactions_kcal_mol": [{"product": "[BH3-][N+]#C/C=C/C1C=N1", "reaction_energy": 39.7, "barrier": 76.1, "error": 2.1}, {"product": "[BH3-][N+]#CC/C=C\\C#N", "reaction_energy": 0.9, "barrier": 88.3, "error": 0.6, "type": "[1,3] hydrogen shift"}]}

{"reactant": "CC(C)(CN(O)CP)N=S", "reactions_kcal_mol": [{"product": "CC(C)(CN([O-])CP)[NH+]=S", "reaction_energy": -0.6, "barrier": 20.9, "error": 2.2, "type": "[1,5] hydrogen shift"}, {"product": "C=NCC(C)(C)N=S.OP", "reaction_energy": -24.3, "barrier": 57.5, "error": 2.1}, {"product": "CC(C)(/C=N/CP)N=S.O", "reaction_energy": -24.4, "barrier": 59.0, "error": 2.1, "type": "loss of water"}, {"product": "CC(C)(C/N=C/P)N=S.O", "reaction_energy": -24.1, "barrier": 59.3, "error": 2.1, "type": "loss of water"}, {"product": "CC(C)(CN(P)CO)N=S", "reaction_energy": -36.6, "barrier": 64.2, "error": 2.1}]}

{"reactant": "C=C(CO)P(C)CCC", "reactions_kcal_mol": [{"product": "C/P=C(\\C)CO.C=CC", "reaction_energy": 24.9, "barrier": 49.9, "error": 0.6, "type": "loss of propene"}, {"product": "CCCP(C)C1(C)CO1", "reaction_energy": 8.1, "barrier": 63.8, "error": 0.7}, {"product": "C=CP(C)CCC.C=O", "reaction_energy": 19.5, "barrier": 75.2, "error": 0.6, "type": "loss of formaldehyde"}, {"product": "CCCP(C)[C@H]1C[C@H]1O", "reaction_energy": 4.8, "barrier": 75.6, "error": 0.6}, {"product": "C.C=C(CO)/P=C/CC", "reaction_energy": 24.1, "barrier": 76.0, "error": 2.1, "type": "loss of methane"}, {"product": "C[C@H]1C[C@H](CO)P(C)C1", "reaction_energy": -20.0, "barrier": 95.6, "error": 0.7}]}

{"reactant": "COC#CC1=C(O)CBC=N1", "reactions_kcal_mol": [{"product": "COC#CC1=NCBC=C1O", "reaction_energy": -7.5, "barrier": 19.2, "error": 0.8}, {"product": "COC=C=C1N=CBCC1=O", "reaction_energy": -9.7, "barrier": 33.9, "error": 0.8, "type": "[1,5] hydrogen shift"}, {"product": "COC#CC1=[N+]=C[BH-]=CC1O", "reaction_energy": 32.1, "barrier": 35.9, "error": 0.8, "type": "[1,2] hydrogen shift"}]}

{"reactant": "CC(=O)[SH+]Cc1ccc(F)cc1", "reactions_kcal_mol": [{"product": "CC(=O)SCC1C=C[C+](F)C=C1", "reaction_energy": 5.7, "barrier": 26.2, "error": 0.8, "type": "[1,3] hydrogen shift"}]}

{"reactant": "CN1C[BH2-][OH+]C1CF", "reactions_kcal_mol": [{"product": "CF.C[N+]1=CO[BH2-]C1", "reaction_energy": -11.0, "barrier": 65.4, "error": 0.6, "type": "loss of fluoromethane"}]}